Partners for O=C/C=C/CCl: lowest calculated barriers found (electronic energies, gas phase; relative to separate molecules; machine-learned potential, ±0.8 kcal/mol)

hydrogen bromide: O/C=C\C(Br)CCl, barrier 7 kcal/mol, ΔE -12 kcal/mol
2-methoxybutadiene: COC1=CC[C@@H](C=O)[C@H](CCl)C1, barrier 21 kcal/mol, ΔE -42 kcal/mol
formonitrile oxide: O=C[C@@H]1C=NO[C@H]1CCl, barrier 11 kcal/mol, ΔE -41 kcal/mol
nitrone: CN1C[C@@H](C=O)[C@H](CCl)O1, barrier 7 kcal/mol, ΔE -29 kcal/mol
furan: O=C[C@@H]1[C@@H](CCl)[C@@H]2C=C[C@H]1O2, barrier 20 kcal/mol, ΔE -11 kcal/mol
hydrogen chloride: OC(Cl)/C=C/CCl, barrier 21 kcal/mol, ΔE -8 kcal/mol
methylenetrimethylphosphorane: CP1(C)(C)CC(CCl)C1C=O, barrier 4 kcal/mol, ΔE -18 kcal/mol
isoprene: CC1=CC[C@@H](C=O)[C@H](CCl)C1, barrier 18 kcal/mol, ΔE -43 kcal/mol
pyrrole: O/C=C\C(CCl)c1cc[nH]c1, barrier 33 kcal/mol, ΔE -17 kcal/mol